Lowest calculated barriers found (gas phase, electronic energies; products apart; closed-shell steps only)

**C#C[Si@H](C)[C@@](C)(S)CC**

| product | barrier (kcal/mol) | reaction energy (kcal/mol) |
|---|---|---|
| CC[C@]1(C)SC=C[Si@@H]1C | 61.4 ± 2.1 | -26.4 ± 0.6 |
| C#C[SiH](C)C(=C)CC.S | 65.6 ± 0.6 | 20.9 ± 0.6 |
| C[C@@H]1C=C[Si@H](C)[C@@]1(C)S | 81.0 ± 2.1 | -22.0 ± 0.6 |
| C#C/[Si](C)=C(/C)CC.S | 81.8 ± 0.6 | 41.0 ± 0.6 |
| C[Si@H]1C=CCC[C@]1(C)S | 84.5 ± 2.1 | -25.6 ± 0.6 |